Computed reactions, easiest found (gas phase, no zero-point energy; reactants and products apart; closed-shell steps only; from a machine-learned potential)

Start: CON[C@](C)(C(=O)F)[C@H]1CO1

| product | barrier (kcal/mol) | reaction energy (kcal/mol) | kind |
|---|---|---|---|
| CO/N=C(\C)C1CO1.F.[C-]#[O+] | 52.3 ± 0.8 | 16.2 ± 0.8 |  |
| CN[C@@](OC)(C(=O)F)[C@H]1CO1 | 88.3 ± 0.8 | -24.1 ± 0.8 |  |


Start: C/[N+](=[Si-]\O)C(F)=S.C=C

| product | barrier (kcal/mol) | reaction energy (kcal/mol) | kind |
|---|---|---|---|
| [CH2-]/C=[Si](\[OH2+])N(C)C(F)=S | 46.1 ± 0.6 | 15.6 ± 0.6 | addition |
| CCO/[Si-]=[N+](\C)C(F)=S | 51.3 ± 0.7 | -16.0 ± 0.6 | addition |
| C/C=[Si](/O)N(C)C(F)=S | 52.1 ± 0.7 | -9.1 ± 0.6 | addition |


Start: CCC/C=N/SC

| product | barrier (kcal/mol) | reaction energy (kcal/mol) | kind |
|---|---|---|---|
| C=S.CCCC=N | 57.8 ± 0.5 | 21.1 ± 0.5 |  |
| C=C.C=CNSC | 60.4 ± 0.5 | 31.9 ± 0.5 | loss of ethylene |
| CC/C=C/NSC | 65.8 ± 0.5 | 6.1 ± 0.5 | [1,3] hydrogen shift |


Start: CCC(O)(Cl)CCCN

| product | barrier (kcal/mol) | reaction energy (kcal/mol) | kind |
|---|---|---|---|
| CCC(=O)CCCN.Cl | 37.2 ± 0.6 | 12.0 ± 0.6 | loss of hydrogen chloride |
| C/C=C(\O)CCCN.Cl | 41.8 ± 0.6 | 24.9 ± 0.6 | loss of hydrogen chloride |
| CCC(O)(CCl)CCN | 74.3 ± 0.6 | 9.8 ± 0.6 |  |
| CC/C(Cl)=C/CCN.O | 80.9 ± 0.6 | 21.6 ± 0.6 | loss of water |
| C/C=C(\Cl)CCCN.O | 81.9 ± 0.6 | 21.0 ± 0.6 | loss of water |
| CCC(=O)Cl.CCCN | 93.8 ± 0.6 | 13.3 ± 0.6 |  |
| CC.NCCCC(=O)Cl | 95.2 ± 0.6 | 12.4 ± 0.6 | loss of ethane |


Start: C/N=C1\C(=O)OC1(N)C#N

| product | barrier (kcal/mol) | reaction energy (kcal/mol) | kind |
|---|---|---|---|
| C/N=C(/C(=N)C#N)C(=O)O | 25.5 ± 0.7 | -10.5 ± 0.7 |  |
| C=NC(=C=O)C(=N)C(N)=O | 64.5 ± 0.7 | -11.1 ± 0.7 |  |
| C#N.C/N=C1/C(=N)OC1=O | 98.2 ± 2.1 | 19.7 ± 0.7 | loss of hydrogen cyanide |


Start: C=C1CCC1P(C)C

| product | barrier (kcal/mol) | reaction energy (kcal/mol) | kind |
|---|---|---|---|
| C=PC.CC1=CCC1 | 48.9 ± 0.6 | 32.0 ± 0.6 |  |
| C=C1C=P(C)(C)CC1 | 50.2 ± 2.1 | -0.5 ± 0.6 | [1,2] shift of a group |
| CP(C)C1CC12CC2 | 78.8 ± 2.1 | 16.8 ± 0.6 |  |
| C#CC(CC)P(C)C | 104.9 ± 0.6 | 8.0 ± 0.6 |  |


Start: C[C@H]1C[C@]1(C=O)CBr

| product | barrier (kcal/mol) | reaction energy (kcal/mol) | kind |
|---|---|---|---|
| C=CC/C(=C\O)CBr | 34.9 ± 0.6 | 3.5 ± 0.6 |  |
| CC1COC=C1CBr | 48.8 ± 0.6 | -5.7 ± 0.6 | [1,3] shift of a group |
| CCCC(=C=O)CBr | 53.8 ± 2.1 | -2.9 ± 0.6 |  |
| C[C@H]1CC[C@@]1(Br)C=O | 57.6 ± 0.6 | -1.8 ± 0.6 |  |
| C=CC/C(=C/O)CBr | 63.2 ± 0.6 | 5.9 ± 0.6 |  |


Start: N=C1CCC(O)(S)S1

| product | barrier (kcal/mol) | reaction energy (kcal/mol) | kind |
|---|---|---|---|
| NC(=S)CCC(=O)S | 36.3 ± 0.6 | -11.6 ± 0.6 |  |
| N=C(S)CCC(O)=S | 38.5 ± 0.6 | 4.1 ± 0.6 |  |
| NC(=S)CCC(O)=S | 39.0 ± 0.6 | -8.8 ± 0.6 |  |
| N=C1CCC(=S)S1.O | 39.1 ± 0.6 | 5.4 ± 0.6 | loss of water |
| N=C1CCC(=O)S1.S | 40.8 ± 0.6 | 2.2 ± 0.6 | loss of hydrogen sulfide |
| N=C(S)CCC(=O)S | 43.3 ± 0.6 | 0.7 ± 0.6 |  |
| N#CCCC(O)(S)S | 64.9 ± 0.6 | 7.0 ± 0.6 |  |


Start: COCCC(=N)P

| product | barrier (kcal/mol) | reaction energy (kcal/mol) | kind |
|---|---|---|---|
| COCCC(N)=P | 41.2 ± 0.5 | -5.4 ± 0.5 | [1,3] hydrogen shift |
| COCCC#N.P | 60.6 ± 0.5 | 5.1 ± 0.5 |  |
| COCCC1NP1 | 61.0 ± 2.1 | 4.0 ± 0.5 |  |
| C=CC(=N)P.CO | 65.4 ± 0.5 | 15.5 ± 0.5 | loss of methanol |
| CO.N=C1CCP1 | 73.4 ± 2.1 | 10.9 ± 0.5 | loss of methanol |
| CCOC.N=C=P | 82.6 ± 0.5 | 19.9 ± 0.5 |  |
| C.N=C1CCOP1 | 92.0 ± 2.1 | -16.5 ± 0.5 | loss of methane |


Start: NC1(C#CCl)C=CNS1

| product | barrier (kcal/mol) | reaction energy (kcal/mol) | kind |
|---|---|---|---|
| N/C(C#CCl)=C\C=[NH+]/[S-] | 18.1 ± 0.6 | -1.6 ± 0.6 | ring opening |
| ClC#Cc1ccns1.N | 39.7 ± 0.6 | -21.1 ± 0.6 | loss of ammonia |


Start: C=C(O)[C@](C)(OC)[C@H](C)Cl

| product | barrier (kcal/mol) | reaction energy (kcal/mol) | kind |
|---|---|---|---|
| C=CC(C)(OC)C(=C)O.Cl | 58.6 ± 0.7 | 20.2 ± 0.7 | loss of hydrogen chloride |
| C/C(O)=C(\C)C(C)Cl.C=O | 59.6 ± 0.7 | 9.8 ± 0.7 | loss of formaldehyde |
| CO[C@@](C)(C(C)=O)[C@H](C)Cl | 62.6 ± 0.7 | -9.6 ± 0.7 | [1,3] hydrogen shift |
| C=CCl.CO/C(C)=C(/C)O | 67.7 ± 0.7 | 25.7 ± 0.7 |  |
| C=C(O)C(=C)C(C)Cl.CO | 70.3 ± 0.7 | 17.8 ± 0.7 | loss of methanol |
| C=C(O)/C(C)=C(\C)Cl.CO | 74.0 ± 0.7 | 16.7 ± 0.7 | loss of methanol |
| C#C[C@](C)(OC)[C@H](C)Cl.O | 84.8 ± 0.7 | 31.7 ± 0.7 | loss of water |
| C=C=O.CO[C@H](C)[C@H](C)Cl | 95.2 ± 0.7 | 17.0 ± 0.7 | loss of ketene |
| C[C@H](Cl)[C@@]1(C)OC[C@@]1(C)O | 100.9 ± 0.7 | -2.1 ± 0.7 |  |


Start: C=C1SSC(=S)[C@H](CC)[C@@H]1C

| product | barrier (kcal/mol) | reaction energy (kcal/mol) | kind |
|---|---|---|---|
| C=C(SSC=S)C(C)/C=C/C | 61.2 ± 0.8 | 20.5 ± 0.8 |  |
| C[C@H]1[C@@H]2C(=S)SS[C@@H]1C[C@@H]2C | 103.7 ± 0.8 | 51.6 ± 0.8 |  |